Isomers by computed energy, kcal/mol (electronic energies, gas phase; best shapes found; machine-learned potential)

| isomer | energy |
|---|---|
| C=NC(F)/C(N)=C\N | 0 |
| N=C[C@]1(N)CN[C@@H]1F | 1 ± 1 |
| N[C@@H]1N[C@]12CN[C@@H]2F | 17 ± 1 |
| C=[NH+]C(F)/C(N)=C/[NH-] | 33 ± 2 |

| isomer | energy |
|---|---|
| C#CC(C)(N)/C(=C/Cl)C(=O)Cl | 0 |
| C=C1NC1(C)/C(=C/Cl)C(=O)Cl | 1 ± 1 |
| C[C@]1(N)[C@]23C=[O+][C-](Cl)[C@]12[C@H]3Cl | 69 ± 2 |